Substituent effects on [R]c1ccco1 with hydrogen bromide (addition), calculated (gas phase, electronic energies; relative to separate molecules; lowest routes found; from a machine-learned potential, ±0.6 kcal/mol)

R = oxiranyl: Br.c1coc(C2CO2)c1 → Br[C@H]1C=CO[C@@H]1[C@H]1CO1

| R | barrier (kcal/mol) | reaction energy (kcal/mol) |
|---|---|---|
| trimethylsilyl | 22.3 | 1.2 |
| methoxymethyl | 26.1 | -4.0 |
| tert-butyl | 26.1 | -2.8 |
| carbamoyl | 26.7 | -1.6 |
| silyl | 26.8 | 1.8 |
| cyclobutyl | 27.0 | -2.7 |
| ethyl | 27.4 | -3.0 |
| hydroxymethyl | 27.4 | -4.5 |
| isopropyl | 27.4 | -2.7 |
| methylthio | 27.7 | -3.7 |
| chloromethyl | 27.9 | -3.8 |
| methyl | 28.2 | -2.7 |
| oxiranyl | 28.9 | -2.7 |
| 2-hydroxyethyl | 29.2 | -2.7 |
| mercapto | 29.4 | -3.3 |
| fluoromethyl | 32.1 | -3.3 |
| 4-pyridyl | 33.1 | 1.3 |
| 4-chlorophenyl | 33.2 | 1.0 |
| 4-cyanophenyl | 34.8 | 1.5 |